Calculated relative energies of isomers, kJ/mol (electronic energies, gas phase; best shapes found; from a machine-learned potential)

isomer,energy
CC[Si](O)(C=N)OC,0
CO[Si@]1(O)CC[C@@H]1N,24 ± 2
CO[Si](=O)CCCN,68 ± 2

---

isomer,energy
CC[C@]1(C)SC[C@H](C)NC1=O,0
CCC1=C(OC)NC(C)CS1,140 ± 3
C/C=C/S/C(CC)=C(\N)OC,197 ± 3
C/C=N/C(OC)=C(/CC)SC,210 ± 3
C=C(C)NC(OC)C(=S)CC,211 ± 3
CCC1=C([OH+]C)[N-]C(C)CS1,384 ± 3

---

isomer,energy
C=C1OC=CC2CC(=O)N=C12,0
C=C1C=COC(=C)C1N=C=O,25 ± 3
C=C1OC=CC2C=C(O)N=C12,56 ± 3

---

isomer,energy
CC(CO)(NN)OC=S,0
C[C@]1(CO)N[NH2+][C@H]([S-])O1,31 ± 3
CC1(NN)COSCO1,40 ± 3
C[C@]1([NH2+]N)CO[C@H]([S-])O1,133 ± 3

---

isomer,energy
C=C=CC(C)(F)CC(=N)OC,0
C=C=C1[C@](C)(F)C[C@@]1(N)OC,65 ± 3
C=C(F)CC(N)(C#CC)OC,68 ± 3

---

isomer,energy
COC1=C(C)CC(C)(Br)O1,0
CO/C(C(C)=O)=C(\C)CBr,25 ± 3
C=C(C)C(Br)(OC)C(C)=O,27 ± 3
C=C(C)C(O)(OC)C(=C)Br,74 ± 3
C=C(C)[C@]1(OC)O[C@]1(C)Br,98 ± 3

---

isomer,energy
COC(O)(CCN)NCF,0
COC(F)(CCN)CNO,163 ± 3
COC(CF)(CCN)NO,188 ± 3

---

isomer,energy
C=C(N)/C(C)=C(\C)C=S,0
C=C(N)C(=C)/C(C)=C\S,7 ± 3
C=C(N)[C@H]1C[C@]1(C)C=S,30 ± 3
C=C([NH-])C(=C)C(C)C=[SH+],242 ± 9

---

isomer,energy
C/C(Br)=C/C=S,0
C/C(Br)=C\C=S,4 ± 2
CC(Br)=C=CS,76 ± 2
CC#CC(S)Br,89 ± 2
C#CC(C)(S)Br,101 ± 2
CC(Br)C1=CS1,141 ± 2
CC1=C(Br)C1S,149 ± 2

---

isomer,energy
CCC1=C(C)NCSC1,0
C=N/C(C)=C(/CC)CS,74 ± 3
[CH2-]C1=C(CC)CSC[NH2+]1,258 ± 3